Loss of ethylene, calculated (electronic energies, gas phase; products apart; closed-shell steps only; ±0.6 kcal/mol)

reaction energy, barrier in kcal/mol
CCC(BN)=C=O | C=C.NBC#CO | +57.5 | 70.5
C=C=C(CC)[C@@H](N)[C@@H](C)F | C=C.CC#C[C@@H](N)[C@@H](C)F | +26.6 | 61.9
CCO/C(C)=C(\C)F | C=C.CC(=O)C(C)F | +4.9 | 45.3
CCC/N=C/C(C)CC | C=C.C=NCC(C)CC | +31.4 | 60.6
BOC(=C=CC)CC | BOC#CCC.C=C | +38.3 | 64.2
CCN(C=N)C(C)N | C=C.CC(N)/N=C/N | +20.9 | 58.0